Lowest calculated barriers found (gas phase, no zero-point energy; reactants and products apart; ±0.6 kcal/mol)

Reactions of F.NC1C=CCC1
1. N[C@H]1CCC[C@H]1F; Ea = 41.7 kcal/mol, ΔE -14.1 kcal/mol  (addition)
2. N[C@H]1CC[C@@H](F)C1; Ea = 43.5 kcal/mol, ΔE -13.6 kcal/mol  (addition)
3. N[C@H]1CC[C@H](F)C1; Ea = 48.0 kcal/mol, ΔE -14.5 kcal/mol  (addition)
Reactions of C=CCC1C=CCC1.F
1. C=CC[C@H]1CCC[C@H]1F; Ea = 41.9 kcal/mol, ΔE -13.9 kcal/mol  (addition)
2. C[C@H](F)C[C@H]1C=CCC1; Ea = 42.5 kcal/mol, ΔE -17.0 kcal/mol  (addition)
3. FCCCC1C=CCC1; Ea = 50.1 kcal/mol, ΔE -12.7 kcal/mol  (addition)
4. F[C@@H]1C[C@@H]2CCC[C@@H]2C1; Ea = 68.0 kcal/mol, ΔE -32.0 kcal/mol
Reactions of F.FC(F)(F)OC1C=CCC1
1. F[C@H]1CC[C@H](OC(F)(F)F)C1; Ea = 43.5 kcal/mol, ΔE -14.1 kcal/mol  (addition)
2. F[C@H]1CC[C@@H](OC(F)(F)F)C1; Ea = 45.4 kcal/mol, ΔE -13.1 kcal/mol  (addition)
3. F[C@H]1CCC[C@H]1OC(F)(F)F; Ea = 49.4 kcal/mol, ΔE -10.9 kcal/mol  (addition)
4. FC(F)(F)F.OC1C=CCC1; Ea = 87.1 kcal/mol, ΔE 5.1 kcal/mol
5. CCC(/C=C\F)OC(F)(F)F; Ea = 96.6 kcal/mol, ΔE 5.7 kcal/mol
Reactions of C1=CC(C2CC2)CC1.F
1. F[C@H]1CC[C@H](C2CC2)C1; Ea = 43.7 kcal/mol, ΔE -14.1 kcal/mol  (addition)
2. F[C@H]1CC[C@@H](C2CC2)C1; Ea = 43.9 kcal/mol, ΔE -13.7 kcal/mol  (addition)
3. F[C@H]1CCC[C@H]1C1CC1; Ea = 44.5 kcal/mol, ΔE -13.7 kcal/mol  (addition)
4. F[C@H]1CCC[C@@H]1C1CC1; Ea = 47.8 kcal/mol, ΔE -13.5 kcal/mol  (addition)
Reactions of F.O=C(O)CC1C=CCC1
1. OC(O)(F)CC1C=CCC1; Ea = 33.2 kcal/mol, ΔE 1.8 kcal/mol  (addition)
2. O=C(O)C[C@H]1CCC[C@H]1F; Ea = 41.0 kcal/mol, ΔE -14.5 kcal/mol  (addition)
3. O=C(O)C[C@H]1CC[C@@H](F)C1; Ea = 43.4 kcal/mol, ΔE -14.3 kcal/mol  (addition)
4. O=C(O)C[C@H]1CC[C@H](F)C1; Ea = 48.2 kcal/mol, ΔE -13.9 kcal/mol  (addition)
5. O=C(O)C[C@H]1CCC[C@@H]1F; Ea = 49.1 kcal/mol, ΔE -12.9 kcal/mol  (addition)
Reactions of F.O=C(O)C1C=CCC1
1. OC(O)(F)C1C=CCC1; Ea = 32.2 kcal/mol, ΔE -0.3 kcal/mol  (addition)
2. O.O=C(F)C1C=CCC1; Ea = 38.0 kcal/mol, ΔE 5.7 kcal/mol
3. O=C(O)[C@H]1CC[C@H](F)C1; Ea = 43.9 kcal/mol, ΔE -14.5 kcal/mol  (addition)
4. O=C(O)[C@H]1CC[C@@H](F)C1; Ea = 45.5 kcal/mol, ΔE -13.5 kcal/mol  (addition)
5. O=C(O)[C@H]1CCC[C@@H]1F; Ea = 46.7 kcal/mol, ΔE -13.3 kcal/mol  (addition)
6. O=C(O)[C@H]1CCC[C@H]1F; Ea = 50.2 kcal/mol, ΔE -12.7 kcal/mol  (addition)